Loss of carbon dioxide, calculated (gas phase, no zero-point energy; products apart; closed-shell steps only; machine-learned potential, ±2 kJ/mol)

reaction energy in kJ/mol
COc1ccc(/C=C\C(=O)O)cc1 → C=Cc1ccc(OC)cc1.O=C=O: -23
O=C(O)/C=C/Oc1ccccc1 → C=COc1ccccc1.O=C=O: -5
O=C(O)/C=C\F → C=CF.O=C=O: -27
O=C(O)/C=C/c1cccs1 → C=Cc1cccs1.O=C=O: -5
N#CC/C=C\C(=O)O → C=CCC#N.O=C=O: -19
O=C(O)/C=C/C(F)(F)F → C=CC(F)(F)F.O=C=O: -21